Calculated reaction energies (electronic energies, gas phase; products apart)

Reactions of O=C=NC(=S)C1CC1
1. O=C1CC2CSC2=N1; energy change 0.00 ± 0.02 eV
2. C=C/C=C(\S)N=C=O; energy change 0.02 ± 0.03 eV
3. C/C=C/C(=S)N=C=O; energy change -0.38 ± 0.02 eV
4. O=C(N=C=S)C1CC1; energy change -0.08 ± 0.02 eV
5. N#CO.S=C=C1CC1; energy change 2.66 ± 0.03 eV
6. O=C/N=C1/SC12CC2; energy change 1.54 ± 0.02 eV
7. C1=CC1.O=CN=C=S; energy change 2.56 ± 0.02 eV
8. O=C=N[C@]1(S)[C@@H]2C[C@@H]21; energy change 1.31 ± 0.03 eV
9. O=C1N=C(S)[C@@H]2C[C@H]12; energy change -0.08 ± 0.02 eV

* * *

Reactions of CC(=N)C(C)(O)NCS
1. CC(=N)C(C)(O)[NH2+]C[S-]; energy change 0.61 ± 0.03 eV
2. CC(=N)C(C)=O.NCS; energy change 0.32 ± 0.03 eV
3. C=NC(C)(O)C(C)=N.S; energy change 0.50 ± 0.03 eV
4. CC(=N)/C(C)=N/CS.O; energy change 0.34 ± 0.03 eV
5. C=C(NCS)C(C)=N.O; energy change 0.36 ± 0.03 eV
6. C[C@@H]1NSCN[C@]1(C)O; energy change -0.14 ± 0.03 eV

* * *

Reactions of C/C=C1/N=CC(CN)=N1
1. C=Cc1ncc(CN)[nH]1; energy change -0.44 ± 0.03 eV
2. C/C=c1/nc/c(=C\N)[nH]1; energy change 0.27 ± 0.03 eV

* * *

Reactions of C=C=C(C)N[SiH](C)C
1. C=C[C-](C)[NH+]=[Si](C)C; energy change 0.83 ± 0.09 eV
2. C=C/C(C)=N/[SiH](C)C; energy change -0.61 ± 0.02 eV
3. CC#CC.C[Si](C)=N; energy change 1.49 ± 0.03 eV
4. CC1=C(C)N1[SiH](C)C; energy change 1.67 ± 0.03 eV
5. C#CC(C)=N.C[SiH2]C; energy change 1.82 ± 0.02 eV